Calculated barriers for different R in [R]N1C=CNC=C1 (retro-[4+2] cycloaddition) (gas phase, electronic energies; products apart; closed-shell steps only; lowest routes found; machine-learned potential)

R = dimethylphosphino: CP(C)N1C=CNC=C1 → C#C.CP(C)/N=C/C=N

| R | barrier (kcal/mol) | reaction energy (kcal/mol) |
|---|---|---|
| amino | 72.8 ± 0.5 | +37.6 ± 0.5 |
| dimethylamino | 73.0 ± 0.6 | +38.0 ± 0.6 |
| 2-thienyl | 75.2 ± 0.8 | +43.2 ± 0.8 |
| 4-fluorophenyl | 75.5 ± 0.9 | +46.9 ± 0.9 |
| cyano | 75.7 ± 0.8 | +45.6 ± 0.7 |
| benzyl | 76.3 ± 0.9 | +44.0 ± 0.9 |
| 2-furyl | 76.3 ± 0.8 | +41.0 ± 0.8 |
| cyclopropyl | 76.8 ± 0.6 | +42.7 ± 0.6 |
| allyl | 77.5 ± 0.7 | +43.4 ± 0.6 |
| cyanomethyl | 77.5 ± 0.6 | +47.2 ± 0.6 |
| methyl | 77.5 ± 0.5 | +43.1 ± 0.5 |
| methoxymethyl | 77.7 ± 0.6 | +44.7 ± 0.6 |
| hydroxymethyl | 77.8 ± 0.6 | +45.0 ± 0.6 |
| isopropyl | 77.8 ± 0.6 | +42.0 ± 0.6 |
| H | 77.9 ± 0.4 | +46.0 ± 0.4 |
| oxiranyl | 78.0 ± 0.7 | +42.8 ± 0.7 |
| ethyl | 78.5 ± 0.6 | +46.1 ± 0.6 |
| tert-butyl | 78.5 ± 0.7 | +43.7 ± 0.7 |
| trifluoromethyl | 78.6 ± 0.9 | +47.6 ± 0.9 |
| phenyl | 79.0 ± 0.8 | +44.2 ± 0.8 |
| vinyl | 79.2 ± 0.6 | +45.3 ± 0.6 |
| dimethylphosphino | 80.1 ± 0.7 | +46.8 ± 0.6 |
| chloromethyl | 80.1 ± 0.6 | +50.1 ± 0.6 |
| aminomethyl | 80.1 ± 0.6 | +46.6 ± 0.6 |
| silyl | 80.5 ± 0.5 | +49.4 ± 0.5 |
| isopropenyl | 80.5 ± 0.7 | +44.9 ± 0.6 |
| 2-hydroxyethyl | 81.5 ± 0.7 | +43.4 ± 0.6 |
| bromo | 83.0 ± 0.5 | +51.6 ± 0.5 |
| carbamoyl | 83.0 ± 0.8 | +51.0 ± 0.9 |
| methoxycarbonyl | 86.0 ± 0.8 | +56.3 ± 0.8 |
| acetyl | 88.4 ± 0.9 | +57.5 ± 0.9 |
| formyl | 89.1 ± 1.2 | +60.2 ± 1.2 |
| dihydroxyboryl | 89.6 ± 0.6 | +56.3 ± 0.6 |